Isomers by computed energy, kcal/mol (electronic energies, gas phase; best shapes found; machine-learned potential)

C=C(S)CC(C)=O < C=C(S)/C=C(/C)O < C=C(S)/C=C(\C)O < CC1(O)CC(=S)C1 < CC1(O)C=C(S)C1
0.0, 5.5 ± 0.5, 9.1 ± 0.5, 12.6 ± 0.5, 17.9 ± 0.5

CC1CCC=NC1 < C=CCC/C=N/C < C=N[C@H]1CC[C@@H]1C
0.0, 22.2 ± 0.5, 25.0 ± 0.5

C[SiH2][C@@H]1[C@@H](O)CC(=O)[C@@]12CS2 < C=C1S[C@H]([SiH2]C)[C@@H](O)CC1=O < C[Si@H]1CC2=C(O)C[C@H](O)[C@@H]1S2 < C[SiH2]/C=C(\O)CC(=O)C(C)=S < C=C(SC[SiH2]C)C(=O)CC=O < C=C(O)C(=C)SC(C=O)[SiH2]C
0.0, 1.9 ± 0.8, 4.0 ± 0.8, 10.0 ± 0.8, 13.3 ± 0.8, 20.0 ± 0.8

C=C(C(C)=O)C(=O)CC < C/C(O)=C1\CC(C)C1=O < CC(=O)C1=C(O)C(C)C1 < C=C(C(C)=O)/C(O)=C/C < C=C1C(=O)[C@H](C)[C@]1(C)O < CC(=O)[C@]1(C)C(=O)[C@H]1C
0.0, 2.9 ± 0.4, 6.1 ± 0.4, 6.4 ± 0.4, 15.5 ± 0.4, 20.4 ± 0.4

C=C=C1C(=O)NC1=O < C=C1OC(=N)C1=C=O < N=C1OC2=C1C(=O)C2
0.0, 18.3 ± 0.6, 63.1 ± 0.6

C=C(C)CCC(=C=O)C=O < CC12CCC(=COC1)C2=O < CC1(C=O)CC=C=COC1 < C[C@]12COC[C@@]3(C[C@H]31)C2=O
0.0, 22.4 ± 0.4, 36.9 ± 0.4, 39.8 ± 0.4

C=C1NC[C@](C)(C=S)[C@H]1C < C=NC(=C)C(C)/C(C)=C\S < C=N[C@]1(C)[C@@H](C)[C@@]1(C)C=S
0.0, 15.9 ± 0.7, 23.6 ± 0.7

CC(=O)/C(=C/C(=N)N)CS < CC(=O)/C(=C\C(=N)N)CS < CC1=C(CS)C(C(=N)N)O1 < CC1=C2CSC(N)(N)C2O1
0.0, 2.8 ± 0.7, 23.8 ± 0.7, 29.7 ± 0.7

C[C@@H]1[C@@H](C)[C@@H]2C[C@H]1[C@H](C)O2 < CC1=C[C@H](C)[C@@H](C)[C@H](C)O1 < C=C[C@H](C)[C@@H](C)CC(C)=O < C=C[C@H](C)[C@@H](C)/C=C(/C)O < C=C=C[C@H](C)[C@@H](C)[C@H](C)O
0.0, 0.2 ± 0.4, 8.3 ± 0.4, 18.2 ± 0.4, 35.2 ± 0.4

CC#C[Si]1(CC)CO1 < CC1=C[Si]2(CC2)CO1 < CC#C[Si]1(CO)CC1 < C=C=C=[Si](CC)CO
0.0, 5.6 ± 0.6, 27.0 ± 0.6, 43.6 ± 0.6